Calculated reaction energies (gas phase, no zero-point energy; from a machine-learned potential, ±0.03 eV)

reaction, reaction energy (eV)
CC[C@H]1CN[C@@]1(S)C(C)(C)Br>>CCC(CN)C(=S)C(C)(C)Br,-0.43
CC[C@H]1CN[C@@]1(S)C(C)(C)Br>>CCC(CS)C(=N)C(C)(C)Br,-0.59